Calculated barriers (gas phase, electronic energies; closed-shell steps only; ±3 kJ/mol)

OCC(O)/C=C/C#CBr

| product | barrier (kJ/mol) | kind |
|---|---|---|
| C=O.O/C=C\CC#CBr | 214 | loss of formaldehyde |
| O[C@H]1CO[C@H]1CC#CBr | 308 |  |
| OC[C@H]1O[C@@H]1C=C=CBr | 318 |  |
| O.OCC=C=CC#CBr | 325 | loss of water |
| C=O.OC/C=C/C#CBr | 428 | loss of formaldehyde |

* * *

C#CCC(C)(CC)C(N)=O

| product | barrier (kJ/mol) | kind |
|---|---|---|
| C=C1CC(C)(CC)C(=N)O1 | 322 |  |
| C#CCC(C)CC.N=C=O | 366 | loss of isocyanic acid |